Ring closure (ring of 6), calculated barrier and reaction energy (electronic energies, gas phase; closed-shell steps only; ±0.7 kcal/mol)

barrier, reaction energy in kcal/mol
- C=C1N=C(N=N)CCN1C → CN1CCC2=NNCC1=N2: 64.9, 40.9
- C#C/C=C(N)\C=C\C → CC1C=C=CC(N)=C1: 38.9, 15.3
- C/C=C1/N/C1=C(\C)C=S → CC1=CSC(C)C2=C1N2: 37.0, 18.4
- NC/C=C1/COC=C=N1 → C1=C2COC=C([N-]2)[NH2+]C1: 29.5, 28.7
- C=C/C(N=C)=C(\C=C)C(=C)O → C=CC1=NCCC(O)=C1C=C: 19.9, -25.5
- C=C/C(N=C)=C(\C=C)C(=C)O → C=NC1=CCCC=C1C(=C)O: 24.8, -21.9